Calculated barriers (electronic energies, gas phase; from a machine-learned potential, ±2 kJ/mol)

reactant: S=C=C=[C:3]([O:2]C#[CH:1])[OH:4]
product: C(=[CH2:1])=[O:2].S=C=C=[C:3]=[O:4]
bonds: broken O2–C3, O4–H5; formed C1–H5
barrier: 85 kJ/mol

reactant: OC(=C=[C:2]=S)OC#[CH:1]
product: OC1=C=[C:2]([S-])[CH:1]=C=[O+]1
bonds: formed C1–C2
barrier: 102 kJ/mol

reactant: C#C[O:1][C:2](=C=C=S)[OH:3]
product: C#C[OH:1].S=C=C=[C:2]=[O:3]
bonds: broken O1–C2, O3–H4; formed O1–H4
barrier: 150 kJ/mol